Computed activation energies (gas phase, electronic energies; closed-shell steps only; from a machine-learned potential)

**ClCO[SiH2]Oc1ccccc1**

| product | barrier (kcal/mol) | kind |
|---|---|---|
| ClCO[SiH]1OC12C=CCC=C2 | 75.5 ± 0.8 |  |
| ClCO[SiH2][OH+]c1[c-]cccc1 | 89.4 ± 0.8 | [1,3] hydrogen shift |
| CCl.O=[SiH]Oc1ccccc1 | 92.5 ± 0.8 | loss of chloromethane |
| ClCO[SiH2]OC1=C=CC=CC1 | 111.0 ± 0.8 |  |

**ClC[SiH2]OCC1CO1**

| product | barrier (kcal/mol) | kind |
|---|---|---|
| C[C@@H]1CO[Si@@H](CCl)O1 | 57.2 ± 0.6 |  |
| ClC[SiH]1OCCCO1 | 63.0 ± 0.8 |  |
| O=CCCO[SiH2]CCl | 65.0 ± 2.1 |  |
| OC/C=C/O[SiH2]CCl | 65.6 ± 0.6 |  |
| C=[SiH]OCC1CO1.Cl | 81.0 ± 2.1 | loss of hydrogen chloride |
| C=C1CO1.O[SiH2]CCl | 82.5 ± 0.6 |  |

**N#C[SiH2]OCc1ccccc1**

| product | barrier (kcal/mol) | kind |
|---|---|---|
| N#C[Si@@H]1OCC2=C[C@H]1C=CC2 | 70.4 ± 0.8 |  |

**FCCO[SiH3]**

| product | barrier (kcal/mol) | kind |
|---|---|---|
| C=CO[SiH3].F | 65.4 ± 0.4 | loss of hydrogen fluoride |
| CCO[SiH2]F | 72.7 ± 0.4 |  |
| C=CF.O[SiH3] | 74.1 ± 0.4 |  |
| CCF.O=[SiH2] | 88.6 ± 0.4 |  |
| CC(F)O[SiH3] | 96.0 ± 0.3 |  |

**CC(=O)CO[SiH2]N**

| product | barrier (kcal/mol) | kind |
|---|---|---|
| CC1(N)CO[SiH2]O1 | 28.6 ± 0.5 |  |
| CC1(O)CO[SiH2]N1 | 46.5 ± 0.5 |  |
| C/C(O)=C\O[SiH2]N | 69.5 ± 0.5 | [1,3] hydrogen shift |
| C=C(O)CO[SiH2]N | 71.3 ± 0.5 | [1,3] hydrogen shift |
| C[SiH](N)OCC=O | 72.4 ± 0.6 |  |
| C.O=C1CO[SiH2]N1 | 83.3 ± 0.5 | loss of methane |

**ClCCO[SiH2]C1CC1**

| product | barrier (kcal/mol) | kind |
|---|---|---|
| C=CO[SiH2]C1CC1.Cl | 62.3 ± 0.6 | loss of hydrogen chloride |
| CC(Cl)O[SiH2]C1CC1 | 64.3 ± 0.6 |  |
| C=CC[SiH2]OCCCl | 68.1 ± 2.1 |  |
| C=CCl.O[SiH2]C1CC1 | 72.4 ± 0.6 |  |
| CCO[SiH](Cl)C1CC1 | 76.4 ± 0.6 |  |
| C/C=C/[SiH2]OCCCl | 99.0 ± 0.6 |  |

**C[SiH2]OCBr**

| product | barrier (kcal/mol) | kind |
|---|---|---|
| C=O.C[SiH2]Br | 39.4 ± 0.4 | loss of formaldehyde |
| C[SiH3].O=CBr | 74.0 ± 0.3 |  |
| C=[SiH2].OCBr | 78.2 ± 0.4 |  |

**CO[SiH2]Cc1ccccc1**

| product | barrier (kcal/mol) | kind |
|---|---|---|
| CO[SiH]1CC12C=CCC=C2 | 68.9 ± 0.8 |  |
| C1=CCC2(C=C1)CO[SiH2]C2 | 78.5 ± 2.1 |  |